[1,3] hydrogen shift: 15 computed examples (electronic energies, gas phase; closed-shell steps only; from a machine-learned potential)

(barrier, reaction energy; kJ/mol)
NC=C=C(N)C=S | N=C/C=C(/N)C=S | 210 ± 2 | -74 ± 2
C=C(C)C/N=C/CS | C=C(C)CN/C=C/S | 269 ± 2 | 14 ± 2
CNN1C=NCCC1=S | CNN1C=NCC=C1S | 275 ± 3 | 82 ± 3
C/C(N)=C(\N)O | CC(N)C(=N)O | 280 ± 2 | -39 ± 2
N#CCN(C=O)CC=O | N#CCN(C=O)/C=C/O | 286 ± 3 | 33 ± 3
C[C@@H]1CCC(=O)[C@@H](C)O1 | C[C@@H]1CC=C(O)[C@@H](C)O1 | 287 ± 2 | 34 ± 2
CCCCC(=O)COC | CCCC/C(O)=C\OC | 289 ± 2 | 48 ± 2
CC(=O)C(C)(N)C/N=C/Br | C=C(O)C(C)(N)C/N=C/Br | 291 ± 3 | 46 ± 3
CC(=O)NCN(C=O)CCN | C=C(O)NCN(C=O)CCN | 299 ± 3 | 105 ± 3
C=C(C)[C@@H](CC)[C@@H]1C[C@H]1N | C=C(C)[C@@H](CC)[C@@H]1[CH-][C@H]1[NH3+] | 301 ± 3 | 292 ± 3
CC(=O)CN(C)C=O | C/C(O)=C/N(C)C=O | 305 ± 2 | 26 ± 2
CCCN1NC(N)=C1C | CCCN1[NH2+]C([NH-])=C1C | 308 ± 3 | 157 ± 3
CC[C@@H](Cl)[C@@H](N)CF | CC[C@@H](Cl)[C@@H]([NH3+])[CH-]F | 318 ± 2 | 291 ± 2
CC(=O)NCN(C=O)CC(F)(F)F | C=C([O-])[NH2+]CN(C=O)CC(F)(F)F | 330 ± 4 | 179 ± 4
CNC(C)(CC(C)=N)C(C)=O | CNC(C)(/C=C(\C)N)C(C)=O | 374 ± 3 | 17 ± 3